Calculated reactions and barriers (gas phase, no zero-point energy; machine-learned potential, ±0.4 kcal/mol)

C[NH:1]C#CN=[O:2]>>C[N:1]=C=C=N[OH:2]
broken N1–H3; formed O2–H3
activation energy 44.0 kcal/mol, ΔE -10.8 kcal/mol

C[NH:1][C:2]#CN=O>>C/[N:1]=[CH:2]\C#[N+][O-]
broken N1–H3; formed C2–H3
activation energy 45.1 kcal/mol, ΔE -30.8 kcal/mol

CN[C:1]#C[N:2]=[O:3]>>CN[C:1](C#[N:2])=[O:3]
broken N2–O3; formed C1–O3
activation energy 50.0 kcal/mol, ΔE -102.2 kcal/mol